Computed barriers for different R in [R]CC=O with hydrazine (addition) (electronic energies, gas phase; relative to separate molecules; lowest routes found; machine-learned potential, ±0.6 kcal/mol)

R = acetoxy: CC(=O)OCC=O.NN → CC(=O)OCC(O)NN

| R | barrier (kcal/mol) | reaction energy (kcal/mol) |
|---|---|---|
| methylsulfonyl | 18.8 | -18.5 |
| bromo | 22.3 | -17.7 |
| acetoxy | 25.1 | -19.0 |
| H | 27.9 | -17.1 |
| oxiranyl | 29.4 | -17.9 |